Loss of formaldehyde, calculated barrier (gas phase, no zero-point energy; closed-shell steps only)

(barrier; kcal/mol)
CC(=O)/C(=C/F)CO | C=O.CC(=O)/C=C/F | 95.2 ± 0.6
CO/N=C/CN(C)CO | C=O.CNC/C=N/OC | 41.3 ± 0.7
CC(=O)N=C=CCCO | C=O.CC=C=NC(C)=O | 96.5 ± 0.6
C=CC(C)(CO)COC | C=CC(C)COC.C=O | 94.1 ± 0.4
COC1=C(C)C(C)NC=N1 | C=O.CC1=C=NCNC1C | 93.8 ± 0.7
C/C(C#N)=C/NCO | C/C(C#N)=C/N.C=O | 50.8 ± 0.6
CCSC(C)OCS | C=O.CCSC(C)S | 67.6 ± 0.6
CC(C)(CN)OCO | C=O.CC(C)(O)CN | 44.1 ± 0.6
CC(=O)N=C=CCCO | C=C/C=N/C(C)=O.C=O | 52.6 ± 0.7
C=C=C(C#CC)NOC | C=CC(=N)C#CC.C=O | 30.1 ± 0.7
CC(N)/C(F)=C/CCO | C=C[C@@H](F)[C@@H](C)N.C=O | 50.6 ± 0.6
OCC1(P)CCSP1 | C=O.PC1CCSP1 | 89.9 ± 0.6
CCSC(OC)/C(C)=C\O | C=O.CCS/C=C(/C)CO | 58.2 ± 0.7
CNC(C)(C[SiH3])COC | C=O.CNC(C)(C)C[SiH3] | 92.1 ± 2.1
COC(C)=C=C([SiH3])SCO | C=O.COC(C)=C=C([SiH3])S | 55.0 ± 0.7
CNOC(=O)C(CCl)OC | C=O.CNO/C(O)=C\CCl | 75.7 ± 0.8